Isomers by computed energy, kcal/mol (gas phase, no zero-point energy; best shapes found; ±0.5 kcal/mol)

CN1CCCCS1 < CC1CCN(C)S1 < C/N=C/CC(C)S < CNCCC(C)=S < C=CCCN(C)S
0.0, 0.7, 0.9, 4.7, 20.5

FC(F)=C1CC1 < C=C=C(F)CF < F/C=C1\CC1F < CC(F)C#CF < FC#CCCF < F[C]/C=C\CF
0.0, 1.2, 6.0, 13.4, 13.6, 38.1

C=C(N)COCN(C)C < CN1CCCC(N)CO1 < CCN(C)OCC(C)=N < C=C(N)CON(C)CC < C=C(N)C[N+](C)([O-])CC
0.0, 13.1, 22.5, 24.8, 30.5

C=C(C)c1ccc(OC)cc1 < C=CCc1ccc(OC)cc1 < COc1ccc(C2CC2)cc1 < C1=C[C@@]2(C=C[C@H]1C1CC1)CO2 < COC1=C=CC(C2CC2)=CC1
0.0, 4.4, 9.5, 45.5, 79.3

CC(=O)/N=C(/C)Cl < C=C(O)/N=C(/C)Cl < CC(Cl)/N=C1\CO1
0.0, 17.6, 43.4

COC(=O)CC[SiH2]N < CO[SiH2]C(N)CC=O < COC(=O)CC(N)[SiH3] < CO/C(O)=C/C(N)[SiH3] < CO[C@]1(O)C[C@H]([SiH3])N1
0.0, 20.0, 31.9, 53.4, 59.8